Easiest reactions found, calculated (gas phase, electronic energies; relative to the pair in contact; products in contact; machine-learned potential)

product, barrier, reaction energy (kJ/mol)

**C=C/C=C\C(C)C.[OH-]**
C=C/C=[C-]\C(C)C.O	39 ± 1	37 ± 1  (hydrogen transfer between molecules)

* * *

**C/C=C/CC.C=[NH2+]**
C/C=C/C(C)[NH2+]C	68 ± 2	-105 ± 2  (addition)
CCCC(C)C=[NH2+]	72 ± 2	-117 ± 2  (addition)
C=[NH+]C(C)CCC	120 ± 2	-91 ± 2  (addition)

* * *

**C#CC/C=C/C=C.[OH-]**
C#CC/[C-]=C/C=C.O	24 ± 1	16 ± 1  (hydrogen transfer between molecules)
C#CC/C=C/[C-]=C.O	47 ± 1	43 ± 1  (hydrogen transfer between molecules)
C#CC/C=C/C=[CH-].O	54 ± 1	48 ± 1  (hydrogen transfer between molecules)

* * *

**C=C/C=C\B(O)O.[Cl-]**
C=CCC(Cl)B([O-])O	204 ± 2	95 ± 2  (addition)

* * *

**C=C(C)OC(F)(F)F.[NH4+]**
CC(C)=[O+]C(F)(F)F.N	67 ± 3	61 ± 3  (hydrogen transfer between molecules)

* * *

**C#C/C=C/C.C[S-]**
[CH-]=C(/C=C/C)SC	52 ± 2	28 ± 2  (addition)
CS.[CH-]=C=CC=C	78 ± 2	58 ± 2  (hydrogen transfer between molecules)

* * *

**C=C(C)C(F)(F)F.CC#[O+]**
C=C(CC(C)=[OH+])C(F)(F)F	57 ± 3	-49 ± 3  (addition)
C=C(C)[C+](F)F.CC(=O)F	68 ± 3	17 ± 3  (halogen transfer)
C=C(C/[O+]=C/C)C(F)(F)F	135 ± 3	17 ± 3  (addition)
C=C=[O+]C(C)(C)C(F)(F)F	148 ± 3	97 ± 3  (addition)
CC(=[OH+])/C=C(\C)C(F)(F)F	159 ± 3	-52 ± 3  (addition)
C=C=[O+]CC(C)C(F)(F)F	181 ± 3	101 ± 3  (addition)

* * *

**C=C/C=C/OC.[Cl-]**
C=C/C=C/[O-].CCl	106 ± 2	59 ± 2  (substitution at carbon)